[1,3] hydrogen shift, calculated (electronic energies, gas phase; closed-shell steps only; machine-learned potential, ±0.6 kcal/mol)

barrier, reaction energy in kcal/mol
C=C=CC(F)OC(=O)S | C=C=CC(F)OC(O)=S | 35.7 | 6.2
B[C@H](C)[C@H](C)NS | [BH2-]=C(C)C(C)[NH2+]S | 44.0 | 34.6
O=C=C1CCCP1 | O=CC1=PCCC1 | 52.7 | -3.4
C=C/N=C\C(=O)NCC | C=CN=C=C(O)NCC | 68.0 | 39.5
C=C(COCC)NC | C=C([CH-]OCC)[NH2+]C | 78.2 | 60.6
CN1CC(=O)O1 | CN1C=C(O)O1 | 93.6 | 32.8